Calculated reactions, lowest barriers found (gas phase, electronic energies; closed-shell steps only; ±4 kJ/mol)

Reactions of C=C(C)CSSCc1ccncc1
  C=C(C)[C@@H]1SSCC2=C[C@@H]1N=CC2   activation energy 366 kJ/mol, reaction energy 137 kJ/mol
  C=C(C)CSSCC1=C=CN=CC1   activation energy 477 kJ/mol, reaction energy 321 kJ/mol